Computed reactions and their energies (gas phase, electronic energies; reactants and products apart; closed-shell steps only)

C#Cc1c[n+](C)[c-]n1C

| product | reaction energy (kJ/mol) | kind |
|---|---|---|
| C#Cc1cn(C)c(C)n1 | -137 ± 3 | [1,2] shift of a group |
| C#CC1=[C-][NH+](C)[C]N1C | +303 ± 3 | [1,2] hydrogen shift |

CB(C)O/N=C\O

| product | reaction energy (kJ/mol) | kind |
|---|---|---|
| CB(C)O.N=C=O | -159 ± 2 | loss of isocyanic acid |
| CB(C)ON[C]O | +145 ± 2 | [1,2] hydrogen shift |
| O.[C-]#[N+]OB(C)C | +187 ± 2 | loss of water |

O=C1NC=CC1(F)F

| product | reaction energy (kJ/mol) | kind |
|---|---|---|
| OC1=NC=CC1(F)F | +59 ± 2 | [1,3] hydrogen shift |

C#CC(O)BC.CC1=NCNO1

| product | reaction energy (kJ/mol) | kind |
|---|---|---|
| C=C([C@@H](O)BC)[C@]1(C)N=CNO1 | -146 ± 4 | addition |
| CB[C@@H](O)/C=C/[C@@]1(C)N=CNO1 | -147 ± 4 | addition |
| CB[C@@H](O)/C=C/[C@]1(C)N=CNO1 | -143 ± 4 | addition |

CC(=S)C1=CC2CC(Br)=C1O2

| product | reaction energy (kJ/mol) | kind |
|---|---|---|
| C[C@@]12S[C@]3(Br)C[C@H]4OC3=C1[C@H]42 | +52 ± 3 |  |
| CC(=S)C1=C2OC(C=C2Br)C1 | -5 ± 9 | [1,5] hydrogen shift |

CCC#CC(N)S

| product | reaction energy (kJ/mol) | kind |
|---|---|---|
| CCC#CC([NH3+])[S-] | +92 ± 2 | [1,3] hydrogen shift |
| CCC#CC=N.S | +58 ± 2 | loss of hydrogen sulfide |
| CC=C=C=CN.S | +95 ± 2 | loss of hydrogen sulfide |
| CCC1=[C-]C(S)[NH2+]1 | +229 ± 2 | ring closure (ring of 4) |
| CC/C=C1/SC1N | -53 ± 2 |  |
| CCC1=CC(N)S1 | -77 ± 2 |  |